Calculated relative energies of isomers, kJ/mol (gas phase, electronic energies; best shapes found; from a machine-learned potential)

isomer,energy
O=C=C=C/C=C(\Cl)Br,0
O=C=CC=C=C(Cl)Br,8 ± 2
OC#CC=C=C(Cl)Br,143 ± 2
O=C=C1C=C1C(Cl)Br,158 ± 2

isomer,energy
CCc1oc(S)nc1C,0
C=C1NC(=S)OC1CC,5 ± 3
CCC(=O)C(C)N=C=S,9 ± 3
CCC1OC(=S)N=C1C,11 ± 3
CCC(C)(C=O)N=C=S,27 ± 3
C/C=C/C(C)=N\C(O)=S,46 ± 3

isomer,energy
BC(C)C(=O)CC,0
B/C=C(\CC)OC,41 ± 2
BCC1(OC)CC1,138 ± 2
CCC1(OC)BC1,168 ± 2

isomer,energy
CC1CN(C)C[SiH2]O1,0
C[SiH2]N(C)CC(C)=O,29 ± 2
CC(=O)CN(C)C[SiH3],159 ± 2
C/C(O)=C/N(C)C[SiH3],180 ± 2
[CH2-][NH+](C[SiH3])CC(C)=O,398 ± 2
CC(=[OH+])CN(C)C[SiH2-],413 ± 9

isomer,energy
CC(Cl)(Cl)SC(=O)C=O,0
CC(Cl)(Cl)OC(=S)C=O,36 ± 3
CC(Cl)(Cl)O[C-]1C2O[S+]12,179 ± 3

isomer,energy
CC1=NSC1N=C=O,0
CC1=C(N=C=O)SN1,21 ± 2
CC1=NSC1(O)C#N,58 ± 2
C/C=N/SC1=NC1=O,135 ± 3
CC1=NSC12N=C2O,168 ± 2
C/C(N=S)=C1N=C\1O,239 ± 9